Isomers, calculated energies in eV (gas phase, no zero-point energy; best shapes found)

CC(=N)S[C@@]1(F)C(=O)O[C@@H]1N  0.00
C=C(N)S[C@@]1(F)C(=O)O[C@@H]1N  0.27 ± 0.03
NC(=S)COC1=C(F)C(N)O1  1.52 ± 0.03
C=C([NH-])[SH+]C1(F)C(=O)OC1N  2.93 ± 0.03

CCC1=C(C)C[C@@H](N)[C@H]1CC  0.00
CCC(=C(C)C)C(C=N)CC  0.62 ± 0.03
CC[C@@H]1[C@H]2C[C@@H](C)[C@]1(CC)N2  0.66 ± 0.03

CCO[C@@H](C=O)[C@H]1CON1  0.00
CCO/C(CO)=C1\CON1  0.39 ± 0.03
CCO[C@@]1([C@H]2CON2)CO1  0.62 ± 0.03

C=c1ccc(=C=C=C(F)S)o1  0.00
C=C1C=CC(C=C=C(F)[S-])=[O+]1  0.23 ± 0.09
FC(S)=C=C1C[C@@]23C=C[C@@]12O3  3.39 ± 0.03

C/C(=C/S)C(O)C=O  0.00
C[C@@H](C=S)[C@H](O)C=O  0.06 ± 0.02
C[C@H]1CSO[C@@H]1C=O  0.17 ± 0.02
C[C@H]1[C@@H](S)O[C@@H]1C=O  0.55 ± 0.02
C/C=C/SO/C=C/O  1.43 ± 0.02

CC1(C)CCC(C)(O)N1  0.00
CCC(C)(O)N=C(C)C  0.56 ± 0.03
C=C(C)NC(C)(O)CC  0.67 ± 0.03